Isomers, calculated energies in kcal/mol (electronic energies, gas phase; best shapes found; ±0.6 kcal/mol)

C/C=N/C1=NOCC1C < C=CNC1=NOCC1C < C/C=N/C(N=O)=C(C)C < C=C(C)C(N=O)/N=C/C < C=CCON=C=NCC
0.0, 3.0, 21.3, 29.9, 36.4

C=C=C1SC1[SiH2]O < CC(=C=S)[SiH2]C=O < CC#CS[SiH2]C=O < CC#CSC1O[SiH2]1
0.0, 11.9, 14.3, 28.1

CN1BO[C@H](Cl)[C@@H](F)C1 < CN1BO[C@H](Cl)[C@H]1CF < CN(BO)C/C(F)=C/Cl < C[N+]1=C[C@H](F)[C@@H](Cl)O[BH2-]1
0.0, 5.1, 14.8, 38.1

CC(Br)N1C=COC1 < CC(Br)N1C[C]OC1 < CC(Br)[N+]1=COC[CH-]1 < CC(Br)N1[CH-][O+]=CC1
0.0, 37.9, 38.6, 44.1

OC/C=N/C=C\CBr < C=C/C=N\C(Br)CO < OCC/C=C\N=C\Br < OC/C=N\C=C/CBr
0.0, 3.5, 4.0, 4.3

CN=C=C=C(C)/C=C(\C)F < C/N=C/C1=C(C)C/1=C(/C)F < CNC#CC(C)=C=C(C)F
0.0, 15.7, 18.1